Calculated reactions (gas phase, electronic energies; closed-shell steps only; ±0.5 kcal/mol)

From C=NC#C/C=C\C
  CC1C=C=C=NC1   barrier 81.7 kcal/mol